Calculated relative energies of isomers, kcal/mol (gas phase, electronic energies; best shapes found; ±0.6 kcal/mol)

| isomer | energy |
|---|---|
| Cc1nc(=O)[nH]o1 | 0.0 |
| NC(=O)/N=C1/CO1 | 5.0 |
| C=C1NC(=O)NO1 | 13.2 |
| C=C1N=C(O)NO1 | 25.0 |
| C=C(N=C=O)ON | 27.4 |
| NOC1=NC(=O)C1 | 36.3 |

| isomer | energy |
|---|---|
| C[C@@H]1SCC2=CCC[C@]21C | 0.0 |
| C[C@@H]1SC=C2CCC[C@@]21C | 0.0 |
| C=C1SC[C@@H]2CCC[C@@]12C | 4.2 |
| C=C1CCCC1(C)C(C)=S | 14.6 |
| C=C(S)C1(C)CCCC1=C | 18.5 |
| C=CC/C(C)=C(/C)C(C)=S | 30.6 |

| isomer | energy |
|---|---|
| CN1C[C@@H](O)C[C@]1(C)CCl | 0.0 |
| C[C@@H]1CN(C)[C@H](C)[C@@H](Cl)O1 | 0.9 |
| C/C(=C\Cl)N(C)CC(C)O | 13.5 |

| isomer | energy |
|---|---|
| CO[C@@]1(Br)O[C@@H](O)CS1 | 0.0 |
| COC(O)(Br)SCC=O | 5.1 |
| COC(O)(Br)S/C=C/O | 15.5 |

| isomer | energy |
|---|---|
| C/C(=N\C=O)NO | 0.0 |
| ONC1COC=N1 | 9.8 |
| N=COC/C=N/O | 13.6 |
| N=COC/C=N\O | 13.6 |
| C1O[C@@H]2N[C@H]1NO2 | 16.5 |

| isomer | energy |
|---|---|
| NCC1COC(=O)C1 | 0.0 |
| NC[C@@H]1C[C@@H]1C(=O)O | 10.7 |
| O[C@@]12C[C@@H](CN1)CO2 | 14.8 |
| NCC1C=C(O)OC1 | 24.3 |
| NCC(C=C=O)CO | 33.0 |

| isomer | energy |
|---|---|
| O=C1C(Br)CN1C(=S)Cl | 0.0 |
| O=C(Br)/C=C\N=C(/S)Cl | 5.2 |
| O=C(Br)C1CN1C(=S)Cl | 18.0 |
| O=CC1(Br)CN1C(=S)Cl | 29.1 |
| S=C(Cl)N1C[C@@H]2O[C@@]21Br | 45.3 |

| isomer | energy |
|---|---|
| C=CC1=CC(N)(OC)CCC1 | 0.0 |
| C=C/C(=C/C(=N)OC)CCC | 7.1 |
| C=CC1=[C-]C([NH3+])(OC)CCC1 | 68.3 |

| isomer | energy |
|---|---|
| CS/C(OC(C)=S)=C(/C)C#N | 0.0 |
| CN=C=C(C)C(=S)OC(C)=S | 20.3 |
| C/[S+]=C(/C)O/C([S-])=C(\C)C#N | 27.5 |

| isomer | energy |
|---|---|
| CC1=NCC(=S)N1C | 0.0 |
| C/N=C1\SCN=C1C | 9.3 |
| CC/N=C(/C)N=C=S | 12.5 |
| C=NC(=S)/C(C)=N\C | 40.6 |
| C=NC1(C)S/C1=N\C | 43.5 |
| C=NC1(C)C(=S)N1C | 55.9 |